Loss of ammonia: 6 computed examples (electronic energies, gas phase; products apart; closed-shell steps only; from a machine-learned potential, ±0.5 kcal/mol)

barrier, reaction energy in kcal/mol
CC/C=C(\NN)C(N)N>>C/C=C/C(=C/N)NN.N  74  9
COC(=C=O)C(C)(N)O>>COC(=C=O)C(C)=O.N  38  2
COC(N)(O)[SiH2]C>>COC(=O)[SiH2]C.N  38  -7
NCC(CO)NN>>C=C(CO)NN.N  70  8
NP1CCCCN1>>C1CCP=NC1.N  55  34
CCC1=CCNC1N>>CCc1cc[nH]c1.N  62  -8